Calculated reactions (gas phase, no zero-point energy; relative to separate molecules; closed-shell steps only; ±0.6 kcal/mol)

From CC1=C(O)N(C)N1F
1. C/N=C(O)/C(C)=N/F; barrier 13.6 kcal/mol  (ring opening)
2. CC1=NN(C)C1(O)F; barrier 21.4 kcal/mol  ([1,3] shift of a group)
From FCC1NC=C1S
1. N=C/C(S)=C/CF; barrier 28.0 kcal/mol  (ring opening)
2. N=C/C(S)=C\CF; barrier 31.7 kcal/mol  (ring opening)
3. FC[C@H]1N[C@H]2S[C@@H]12; barrier 41.0 kcal/mol
4. FC[C@H]1N[C@@H]2S[C@H]12; barrier 45.0 kcal/mol
5. FC1CC(S)=CN1; barrier 78.5 kcal/mol
From C1=C[SiH2]C2(CC[SiH2]2)N1
1. C1CC2=NCC([SiH2]1)[SiH2]2; barrier 69.2 kcal/mol
2. N=C/C=[SiH]\C1CC[SiH2]1; barrier 83.7 kcal/mol
3. CC[SiH2]C1=NC=C[SiH2]1; barrier 87.3 kcal/mol
From NO.O=CCC(=O)O
1. O=C(O)CC(O)NO; barrier 26.0 kcal/mol  (addition)
2. NOC(O)(O)CC=O; barrier 36.8 kcal/mol  (addition)
3. NOC(=O)CC=O.O; barrier 40.3 kcal/mol